Ring closure (ring of 4), calculated (gas phase, electronic energies; ±0.6 kcal/mol)

reaction energy, barrier in kcal/mol
- C#CC(=C)/C(C)=C(/N)F → C#CC1=C(C)C(N)(F)C1: -1.4, 40.8
- C=C(Cl)N=C=C(F)CF → FC/C(F)=C1/CC(Cl)=N1: -13.9, 31.2
- C=C(F)C(=C)OC → COC1=C(F)CC1: 10.5, 47.0
- CC(/C=C\N)=C\OCF → CC1=C[C@@H](N)[C@H]1OCF: 10.8, 48.0
- C/C=C/C(C)=C=C(Cl)OC → CO/C(Cl)=C1\C(C)=CC1C: -6.3, 36.5
- O=C=C=C(O)N=C=S → O=C=C1C(=S)N=C1O: 10.6, 22.3